Calculated barriers (gas phase, electronic energies; closed-shell steps only)

reaction, barrier (kJ/mol)
C/N=N/CCC#N >> C=NN(C)C1=NC1  301 ± 2
C/N=N/CCC#N >> C#N.C=C/N=N/C  401 ± 9